[R]c1cccc([O-])c1 ([1,3] hydrogen shift): calculated barriers against R (electronic energies, gas phase; closed-shell steps only; lowest routes found; from a machine-learned potential)

R = methoxy: COc1cccc([O-])c1 → COc1[c-]c(O)ccc1

| R | barrier (kcal/mol) | reaction energy (kcal/mol) |
|---|---|---|
| 2-oxopropyl | 55.0 ± 0.4 | 34.9 ± 0.4 |
| propynyl | 56.1 ± 0.4 | 37.1 ± 0.4 |
| mercapto | 54.0 ± 0.6 | 33.0 ± 0.6 |
| trifluoromethyl | 55.1 ± 0.8 | 34.8 ± 0.8 |
| chloromethyl | 54.7 ± 0.6 | 34.6 ± 0.6 |
| dimethylamino | 55.1 ± 0.7 | 33.7 ± 0.7 |
| ethyl | 55.7 ± 0.4 | 36.2 ± 0.4 |
| vinyl | 55.3 ± 0.4 | 36.1 ± 0.4 |
| 2-furyl | 54.4 ± 0.5 | 34.3 ± 0.5 |
| 2-thienyl | 54.3 ± 0.8 | 33.1 ± 0.8 |
| methylthio | 53.3 ± 0.6 | 32.7 ± 0.6 |
| cyclobutyl | 54.7 ± 0.4 | 34.8 ± 0.5 |
| amino | 54.2 ± 0.6 | 33.1 ± 0.6 |
| methoxy | 52.1 ± 0.4 | 30.9 ± 0.4 |
| chloro | 54.7 ± 0.6 | 33.4 ± 0.6 |
| cyanomethyl | 54.3 ± 0.7 | 33.4 ± 0.7 |
| difluoromethyl | 54.0 ± 0.7 | 33.2 ± 0.7 |
| cyano | 55.2 ± 0.6 | 34.9 ± 0.6 |
| 4-(trifluoromethyl)phenyl | 53.9 ± 1.2 | 33.7 ± 1.2 |
| 4-aminophenyl | 54.8 ± 1.0 | 35.2 ± 1.0 |
| dihydroxyboryl | 52.3 ± 0.7 | 30.4 ± 0.7 |
| acetoxy | 54.0 ± 0.4 | 31.8 ± 0.4 |
| bromo | 54.5 ± 0.6 | 32.7 ± 0.6 |
| carbamoyl | 50.4 ± 0.7 | 27.9 ± 0.7 |
| acetyl | 53.4 ± 0.4 | 33.2 ± 0.4 |
| 4-methylphenyl | 54.7 ± 0.6 | 35.1 ± 0.6 |
| carboxy | 55.9 ± 0.4 | 36.8 ± 0.4 |
| fluoro | 54.2 ± 0.6 | 32.1 ± 0.6 |
| silyl | 55.8 ± 0.6 | 36.2 ± 0.6 |
| tert-butyl | 54.5 ± 0.4 | 35.0 ± 0.4 |
| acetamido | 52.0 ± 0.8 | 28.6 ± 0.8 |
| isopropyl | 54.9 ± 0.4 | 35.3 ± 0.4 |
| allyl | 55.4 ± 0.4 | 35.5 ± 0.4 |
| 2-hydroxyethyl | 53.4 ± 0.4 | 29.7 ± 0.4 |
| methyl | 55.9 ± 0.3 | 37.0 ± 0.3 |
| 4-fluorophenyl | 54.4 ± 1.0 | 34.5 ± 1.0 |
| H | 56.5 ± 0.3 | 38.0 ± 0.3 |
| carboxymethyl | 55.1 ± 0.4 | 35.4 ± 0.4 |
| 4-chlorophenyl | 54.2 ± 1.0 | 34.1 ± 1.0 |
| cyclopropyl | 54.2 ± 0.4 | 34.2 ± 0.4 |
| phenoxy | 54.6 ± 0.6 | 32.6 ± 0.6 |
| methoxycarbonyl | 56.0 ± 0.4 | 37.0 ± 0.4 |
| methylsulfonyl | 54.3 ± 0.8 | 31.4 ± 0.8 |
| oxiranyl | 54.8 ± 0.4 | 34.6 ± 0.4 |
| trifluoromethoxy | 52.5 ± 0.8 | 30.2 ± 0.8 |
| 4-pyridyl | 54.1 ± 0.9 | 34.0 ± 0.9 |
| phenyl | 54.6 ± 0.5 | 35.0 ± 0.5 |
| methoxymethyl | 57.1 ± 0.4 | 38.0 ± 0.4 |
| ethynyl | 56.0 ± 0.4 | 36.8 ± 0.4 |
| propargyl | 54.9 ± 0.4 | 34.8 ± 0.4 |
| 4-methoxyphenyl | 54.6 ± 0.6 | 35.0 ± 0.6 |
| hydroxymethyl | 54.4 ± 0.4 | 28.6 ± 0.4 |
| hydroxy | 52.1 ± 0.3 | 28.4 ± 0.3 |
| fluoromethyl | 55.8 ± 0.6 | 34.9 ± 0.6 |
| dimethylphosphino | 54.4 ± 0.7 | 34.0 ± 0.7 |
| formyl | 54.4 ± 0.4 | 33.7 ± 0.4 |
| isopropenyl | 54.3 ± 0.4 | 35.3 ± 0.4 |
| benzyl | 55.5 ± 0.6 | 35.5 ± 0.6 |
| aminomethyl | 55.3 ± 0.6 | 34.4 ± 0.6 |